Easiest reactions found, calculated (gas phase, no zero-point energy; products apart; closed-shell steps only; from a machine-learned potential)

From OCS[C@H](F)[C@H](Cl)CO
  C=O.OC[C@@H](Cl)[C@@H](F)S   ΔE = 0.91 ± 0.03 eV, Ea = 2.42 ± 0.03 eV  (loss of formaldehyde)
  OCS[C@H](F)[C@@H](O)CCl   ΔE = -0.03 ± 0.03 eV, Ea = 2.55 ± 0.03 eV
  C=C(Cl)C(F)SCO.O   ΔE = 0.67 ± 0.03 eV, Ea = 3.31 ± 0.03 eV  (loss of water)
  OCS[C@H](F)C[C@@H](O)Cl   ΔE = -0.22 ± 0.03 eV, Ea = 4.88 ± 0.03 eV

* * *

From C=C=C(N)CC(=O)N=C
  C=C(N)C(=C)CN=C=O   ΔE = -1.25 ± 0.03 eV, Ea = 0.74 ± 0.03 eV  ([3,3] sigmatropic shift)
  C=NC1(O)CC(=N)C1=C   ΔE = 0.19 ± 0.03 eV, Ea = 2.18 ± 0.03 eV
  C#CC(=C)N.C=NC=O   ΔE = 1.27 ± 0.03 eV, Ea = 3.06 ± 0.03 eV

* * *

From CC(C)(O)C1(O)COC1
  CC1(C)COCC1=O.O   ΔE = -0.69 ± 0.02 eV, Ea = 2.63 ± 0.02 eV  (loss of water)
  C=C(O)C(C)(C)O.C=O   ΔE = 0.34 ± 0.02 eV, Ea = 2.96 ± 0.09 eV  (retro-[2+2] cycloaddition)
  C=C(C)C1(O)COC1.O   ΔE = 0.77 ± 0.02 eV, Ea = 3.01 ± 0.02 eV  (loss of water)
  CC(C)(O)C1=COC1.O   ΔE = 0.87 ± 0.02 eV, Ea = 3.29 ± 0.02 eV  (loss of water)
  C.CC(=O)C1(O)COC1   ΔE = 0.32 ± 0.02 eV, Ea = 3.74 ± 0.02 eV  (loss of methane)

* * *

From CCNC1(O)C=C(C)C1
  C=C(C)/C=C(\O)NCC   ΔE = -0.53 ± 0.03 eV, Ea = 1.39 ± 0.03 eV  (ring opening)
  C=C(C)CC(=O)NCC   ΔE = -1.51 ± 0.03 eV, Ea = 2.01 ± 0.03 eV
  CC/N=C1\C=C(C)C1.O   ΔE = 0.33 ± 0.03 eV, Ea = 2.11 ± 0.03 eV  (loss of water)
  C=C(C)C/C(O)=N/CC   ΔE = -0.77 ± 0.03 eV, Ea = 2.45 ± 0.03 eV

* * *

From N=COC(=C=O)NCN
  N=COC1NCNC1=O   ΔE = -1.97 ± 0.03 eV, Ea = 1.98 ± 0.03 eV
  C=NC(=C=O)OC=N.N   ΔE = 0.48 ± 0.03 eV, Ea = 2.19 ± 0.03 eV  (loss of ammonia)
  N=CO/C=N/CN.[C-]#[O+]   ΔE = -0.85 ± 0.03 eV, Ea = 3.13 ± 0.03 eV  (loss of carbon monoxide)

* * *

From C=C(CF)C1CN1
  C=[NH+][CH-]C(=C)CF   ΔE = 0.56 ± 0.02 eV, Ea = 2.13 ± 0.02 eV  (ring opening)
  C=C(CF)CC=N   ΔE = -0.70 ± 0.02 eV, Ea = 2.35 ± 0.09 eV
  C=N/C=C(\C)CF   ΔE = -0.64 ± 0.02 eV, Ea = 2.83 ± 0.02 eV
  C=C(/C=N/C)CF   ΔE = -0.72 ± 0.02 eV, Ea = 2.91 ± 0.02 eV
  C=NCC(=C)CF   ΔE = -0.37 ± 0.02 eV, Ea = 3.09 ± 0.02 eV
  C/C(=C\C=N)CF   ΔE = -0.88 ± 0.02 eV, Ea = 3.18 ± 0.02 eV

* * *

From NC1=C([N+]2(N)[BH2-]C2)CO1
  C=C(C(N)=O)[N+]1(N)[BH2-]C1   ΔE = -1.72 ± 0.03 eV, Ea = 0.97 ± 0.03 eV  (ring opening)
  C=[N+]([BH2-]N)C1=C(N)OC1   ΔE = -2.11 ± 0.03 eV, Ea = 2.04 ± 0.03 eV
  N=C=C(CO)[N+]1(N)[BH2-]C1   ΔE = 0.04 ± 0.03 eV, Ea = 3.19 ± 0.03 eV
  C[N+]1(N)[BH2-]C12COC2=N   ΔE = -0.91 ± 0.03 eV, Ea = 3.42 ± 0.03 eV

* * *

From CC(=O)NC1CCCO1
  CC(=O)/N=C/CCCO   ΔE = 0.79 ± 0.03 eV, Ea = 2.19 ± 0.03 eV
  C=C(O)NC1CCCO1   ΔE = 1.05 ± 0.03 eV, Ea = 2.89 ± 0.03 eV  ([1,3] hydrogen shift)
  C=CCC(O)NC(C)=O   ΔE = 0.22 ± 0.03 eV, Ea = 3.66 ± 0.03 eV
  C.O=C=NC1CCCO1   ΔE = 0.64 ± 0.03 eV, Ea = 3.82 ± 0.03 eV  (loss of methane)
  CCCO/C=N/C(C)=O   ΔE = 0.51 ± 0.03 eV, Ea = 4.09 ± 0.03 eV
  CC(=O)NC1CCOC1   ΔE = 0.19 ± 0.03 eV, Ea = 4.12 ± 0.03 eV
  CCCO/C=N\C(C)=O   ΔE = 0.73 ± 0.03 eV, Ea = 4.33 ± 0.03 eV

* * *

From C1COC(C2CC2)C1
  C=CCC1CCCO1   ΔE = -0.25 ± 0.01 eV, Ea = 3.04 ± 0.09 eV
  C=C(C)C1CCCO1   ΔE = -0.34 ± 0.01 eV, Ea = 3.18 ± 0.09 eV
  CC/C=C1\CCCO1   ΔE = -0.48 ± 0.01 eV, Ea = 3.33 ± 0.09 eV
  OCC/C=C/C1CC1   ΔE = 0.42 ± 0.01 eV, Ea = 3.62 ± 0.01 eV
  C=CCC(O)C1CC1   ΔE = 0.41 ± 0.01 eV, Ea = 3.71 ± 0.01 eV

* * *

From O=C=CC(=O)N1CC1
  O=C1C=C(N2CC2)O1   ΔE = 0.94 ± 0.03 eV, Ea = 0.99 ± 0.02 eV  (ring closure (ring of 4))
  O=C=C=C([O-])[NH+]1CC1   ΔE = 1.27 ± 0.03 eV, Ea = 2.14 ± 0.03 eV  ([1,3] hydrogen shift)
  C=C/N=C(\O)C=C=O   ΔE = -0.27 ± 0.02 eV, Ea = 2.40 ± 0.09 eV
  O=C=C=C(O)N1CC1   ΔE = 1.10 ± 0.02 eV, Ea = 2.49 ± 0.03 eV  ([1,3] hydrogen shift)
  O=C1CC(=O)N2CC12   ΔE = -0.55 ± 0.02 eV, Ea = 3.08 ± 0.02 eV

* * *

From C#CCC1CB(S)C1
  C#CCC(C)CB=S   ΔE = -0.84 ± 0.02 eV, Ea = 1.87 ± 0.02 eV
  C#CCC=C.C=BS   ΔE = 2.00 ± 0.02 eV, Ea = 2.71 ± 0.09 eV  (retro-[2+2] cycloaddition)

* * *

From CONC[C@]1(O)C[C@H]1C
  CONCC(=O)C(C)C   ΔE = -0.81 ± 0.03 eV, Ea = 2.78 ± 0.09 eV
  CO.C[C@@H]1C[C@@]1(O)C=N   ΔE = -0.98 ± 0.03 eV, Ea = 3.09 ± 0.03 eV  (loss of methanol)
  CONCC1=CC1C.O   ΔE = 1.74 ± 0.03 eV, Ea = 3.68 ± 0.03 eV  (loss of water)